Isomers by computed energy, kcal/mol (gas phase, no zero-point energy; best shapes found; ±0.6 kcal/mol)

isomer,energy
CC(=O)OC1CC=CC1=O,0.0
C=C/C=C(\C=O)OC(C)=O,22.1
CC(=O)OC1=COCC=C1,23.4
CC(=O)C/C=C\C(=O)C=O,24.3
C/C=C\C(=C=O)OC(C)=O,29.5
C=C=C/C(=C\O)OC(C)=O,43.9

isomer,energy
Nc1coc(C(=O)F)n1,0.0
Nc1nc(C=O)oc1F,20.3
NC1=NC(=C=O)OC1F,34.4
N=C1NC(=C=O)OC1F,47.4
N=C=NC(=C=O)OCF,56.1

isomer,energy
COCC1C=NCC1,0.0
CO/C=C1\CCNC1,8.5
C=C1CNCC1OC,8.7
C=NCC(=C)COC,22.7

isomer,energy
C[C@@H]1CCC[C@@]1(N)F,0.0
C=C(C)C(N)(F)CC,14.5
CC1(C)CCC1(N)F,16.2
CCC1(F)NC1(C)C,28.5

isomer,energy
C[C@@](F)(Cl)[C@@H](S)NC=S,0.0
C[C@@](F)(Cl)[C@@H](S)/N=C/S,11.2
C[C@@](F)(Cl)[C@@H](S)/N=C\S,11.9
C[C@@](F)(Cl)[C@@H]([S-])[NH2+]C=S,40.1

isomer,energy
CC[C@@]1(C)C[SiH2][C@]1(C)CC,0.0
C=C(CC)C(C)(CC)C[SiH3],4.0
CC[C@@H]1C[C@H](C)[C@]1(C)C[SiH3],6.8